Calculated reactions (electronic energies, gas phase; closed-shell steps only; from a machine-learned potential, ±0.6 kcal/mol)

reactant: C[CH:1]1C[CH:2]=NN=C1CN
product: C[C:1]1=C(CN)N=N[CH2:2]C1
bonds: broken C1-H3; formed C2-H3
barrier: 48.0 kcal/mol
reaction energy: 7.2 kcal/mol

reactant: CC1[CH2:1]C=NN=[C:2]1CN
product: C[C@@H]1[CH:1]=CN=N[C@@H:2]1CN
bonds: broken C1-H3; formed C2-H3
barrier: 48.8 kcal/mol
reaction energy: 10.1 kcal/mol

reactant: C[CH:1]1C[CH:2]=NN=[C:3]1CN
product: C[C@:1]12C[C@H:2]1N=N[C@@H:3]2CN
bonds: broken C1-H4; formed C1-C2, C3-H4
barrier: 61.1 kcal/mol
reaction energy: 11.6 kcal/mol

reactant: NC[C:3]1=NN=[CH:2]CC1[CH3:1]
product: NC[C@:3]12N=N[CH2:2]C[C@H]1[CH2:1]2
bonds: broken C1-H4; formed C1-C3, C2-H4
barrier: 66.7 kcal/mol
reaction energy: 17.3 kcal/mol

reactant: CC1C[CH:1]=NN=C1[CH2:2]N
product: CC1C[CH2:1]N=N/C1=[CH:2]/N
bonds: broken C2-H3; formed C1-H3
barrier: 70.3 kcal/mol
reaction energy: 1.8 kcal/mol

reactant: CC1C[CH:1]=[N:2]N=C1CN
product: CC1C[C:1][NH:2]N=C1CN
bonds: broken C1-H3; formed N2-H3
barrier: 77.2 kcal/mol
reaction energy: 29.7 kcal/mol